Computed reactions, easiest found (gas phase, no zero-point energy; relative to separate molecules; products apart, ions in contact; closed-shell steps only; from a machine-learned potential)

reaction, barrier, reaction energy (kcal/mol)
N[C@H]1C=C[C@@](O)(S)S1 -> NC1C=CC(=O)S1.S | 35.4 ± 0.6 | -3.1 ± 0.6
N[C@H]1C=C[C@@](O)(S)S1 -> NC(S)/C=C\C(O)=S | 38.1 ± 0.6 | 4.0 ± 0.6
N[C@H]1C=C[C@@](O)(S)S1 -> N/C=C\[C@@H]1S[C@]1(O)S | 38.1 ± 0.6 | 12.4 ± 0.6
N[C@H]1C=C[C@@](O)(S)S1 -> NC1C=CC(=S)S1.O | 42.2 ± 0.6 | -2.0 ± 0.6
N[C@H]1C=C[C@@](O)(S)S1 -> N[C@H]1C[C@H]2S[C@@]2(O)S1 | 60.4 ± 0.6 | 0.8 ± 0.6
COS(=O)(=O)OC.NN -> COS(=O)(=O)[O-].C[NH2+]N | 49.8 ± 0.6 | -25.8 ± 0.6
COS(=O)(=O)OC.NN -> COS(=O)(O)(NN)OC | 55.2 ± 0.6 | 46.9 ± 0.6
O=CP1C=CNN1 -> O[C@H]1[C@H]2C=NNP12 | 28.9 ± 0.5 | -5.1 ± 0.5
O=CP1C=CNN1 -> N=[NH+]/C=C\P=C\[O-] | 36.3 ± 0.5 | 33.4 ± 0.5
O=CP1C=CNN1 -> C=O.c1cp[nH]n1 | 43.7 ± 0.5 | -11.6 ± 0.5
O=CP1C=CNN1 -> N=CC=P(=N)C=O | 57.0 ± 2.1 | 10.5 ± 0.5
O=CP1C=CNN1 -> OC1N2C=CP1N2 | 73.4 ± 0.5 | 28.3 ± 0.5
COS(=O)(=O)OC.[N-]=[N+]=N -> COS(=O)(O)(N=[N+]=[N-])OC | 57.7 ± 0.7 | 47.5 ± 0.7
COS(=O)(=O)OC.[N-]=[N+]=N -> CN=[N+]=[N-].COS(=O)(=O)O | 60.1 ± 0.8 | -2.8 ± 0.7
COS(=O)(=O)OC.[N-]=[N+]=N -> CO.COS(=O)(=O)N=[N+]=[N-] | 64.2 ± 0.7 | 13.3 ± 0.7
COS(=O)(=O)OC.[N-]=[N+]=N -> COS1(=O)(OC)NN=NO1 | 65.0 ± 0.7 | 58.9 ± 0.7
COS(=O)(=O)OC.[N-]=[N+]=N -> COS(=O)(=O)OC[N+](=[N-])N | 76.5 ± 0.8 | 23.2 ± 0.7
BrSC1C=C1.OC(O)CCl -> O[C@H](CCl)O[C@@H]1C[C@H]1SBr | 44.8 ± 0.7 | -40.0 ± 0.7
NC=C=CP.OCC(=S)CO -> NC(C#CP)SC(CO)CO | 16.5 ± 0.8 | -19.4 ± 0.8
NC=C=CP.OCC(=S)CO -> NC(C#CP)C(S)(CO)CO | 22.5 ± 0.8 | -24.8 ± 0.8
NC=C=CP.OCC(=S)CO -> NC#CC(P)C(S)(CO)CO | 22.9 ± 0.8 | -20.0 ± 0.8
CC/C=C\OC(O)(F)Cl -> CC/C=C\OC(=O)F.Cl | 27.8 ± 0.6 | -6.0 ± 0.6
CC/C=C\OC(O)(F)Cl -> CC/C=C\OC(=O)Cl.F | 38.4 ± 0.6 | -2.8 ± 0.6
CC/C=C\OC(O)(F)Cl -> CC/C=C\O.O=C(F)Cl | 46.1 ± 0.7 | 6.4 ± 0.6
CC/C=C\OC(O)(F)Cl -> CC/C=C\F.O=C(O)Cl | 69.6 ± 0.6 | 0.2 ± 0.6
COC(N)(O)Br -> Br.COC(N)=O | 1.2 ± 0.4 | -11.6 ± 0.5
COC(N)(O)Br -> CO.NC(=O)Br | 41.6 ± 0.4 | -0.4 ± 0.4